Computed barriers and reaction energies (gas phase, no zero-point energy; relative to separate molecules)

CC1=[C:3]=[C:2](C[CH3:1])CCC1C>>CC1=[CH:3][C:2]2(CCC1C)C[CH2:1]2
broken C1–H4; formed C1–C2, C3–H4
barrier 1.60 ± 0.09 eV   reaction energy -1.36 ± 0.02 eV

CC[C:1]1=C=[C:2](C)[CH:3](C)[CH2:4]C1>>CC[CH:1](C#[C:2]C)C/[CH:4]=[CH:3]/C
broken C2–C3, C4–H5; formed C1–H5
barrier 2.46 ± 0.02 eV   reaction energy -0.21 ± 0.02 eV

* * *

CO/N=C(\Br)C(/N=C1\[CH2:2][NH:3]1)=[O:1]>>CO/N=C(\Br)C1=NC(=[NH:3])[CH2:2][O:1]1
broken C2–N3; formed O1–C2
barrier 0.99 ± 0.03 eV   reaction energy -1.46 ± 0.03 eV

CO/N=C(\Br)C(=O)/N=[C:1]1\[CH2:2][NH:3]1>>CO/N=C(\Br)C(=O)N=[C:1]=[N:3][CH3:2]
broken C1–C2, N3–H4; formed C2–H4
barrier 1.93 ± 0.03 eV   reaction energy -1.08 ± 0.03 eV

CO/N=C(\Br)C(/N=C1/N[CH2:2]1)=[O:1]>>CO/N=C(Br)/C(=N/C1=[CH:2]N1)[OH:1]
broken C2–H3; formed O1–H3
barrier 2.16 ± 0.03 eV   reaction energy 1.49 ± 0.03 eV

CO/N=C(\Br)C(=O)/[N:1]=C1\C[NH:2]1>>CO/N=C(\Br)C(=O)[NH:1]C1=[N:2]C1
broken N2–H3; formed N1–H3
barrier 2.85 ± 0.03 eV   reaction energy -0.44 ± 0.03 eV

* * *

C1NC1[C:4]1=[CH:3]S1.C[CH:1](O)N=[C:2]=O>>C/[C:1](O)=N/[C:2](=O)[C@@H:3]1S[C@H:4]1[C@@H]1CN1
broken C1–H5; formed C2–C3, H5–C4
barrier 1.01 ± 0.04 eV   reaction energy -2.69 ± 0.04 eV

C1N[CH:4]1C1=[CH:3]S1.CC(O)N=[C:1]=[O:2]>>C[C@@H](O)/N=[CH:1]\[O:2][C@H:3]1S/C1=[C:4]1\CN1
broken C4–H5; formed C1–H5, O2–C3
barrier 2.81 ± 0.04 eV   reaction energy 0.10 ± 0.04 eV

* * *

C[C@H](C#C[C@@H](C)[SiH3])[SiH2:1]C=[NH:2]>>C[C@H](C#C[C@@H](C)[SiH3])/[SiH:1]=C/[NH2:2]
broken Si1–H3; formed N2–H3
barrier 2.38 ± 0.03 eV   reaction energy 0.86 ± 0.03 eV

C[C@@H]([SiH3])[C:1]#C[C@@H:2](C)[SiH2][CH:3]=[NH:4]>>CC([SiH3])[C:1]1=C=[C:2](C)[SiH2][CH2:3][NH:4]1
broken C2–H5; formed C1–N4, C3–H5
barrier 3.06 ± 0.03 eV   reaction energy -0.06 ± 0.03 eV